Ring closure (ring of 4), calculated (gas phase, no zero-point energy; closed-shell steps only)

(barrier, reaction energy; kcal/mol)
- C=C(Br)C(=C)/N=C(/C)CC → CC/C(C)=N\C1=C(Br)CC1: 43.4 ± 0.7, 4.8 ± 0.7
- C=C/N=C/C(F)/C=C/O → O/C=C/[C@H](F)[C@@H]1CC=N1: 39.4 ± 0.6, 5.5 ± 0.6
- C=C(SC)/C(Cl)=C/C → CSC1=C(Cl)C(C)C1: 39.2 ± 0.6, 4.8 ± 0.6
- C=CC(=C)C(C)CO → CC(CO)C1=CCC1: 46.8 ± 0.4, 10.0 ± 0.3
- C=C(C)C(=C)C(CC)SC → CCC(SC)C1=C(C)CC1: 43.4 ± 0.7, 6.8 ± 0.7
- CNS/C=C(\Br)C(=S)CSC → CNSC1SC(CSC)=C1Br: 24.7 ± 0.8, 3.7 ± 0.8
- ClC1=CSC2=CSC1C2 → Cl[C@]12C=[S+][C-]3C[C@H]1S[C@@H]32: 50.5 ± 2.1, 48.1 ± 2.1
- C=C1C(C)=CC(=O)/C1=N/C → C/N=C1/C(=O)C2CC1=C2C: 88.7 ± 0.8, 76.0 ± 0.7
- C=C(/N=C/C)ON → CC1CC(ON)=N1: 34.3 ± 0.5, -2.3 ± 0.5
- C=C(O)C1=CN(C)CC1 → CN1CCC2=C(O)CC21: 47.9 ± 0.6, 25.1 ± 0.6
- C=C(C(=N)O)C(C)Cl → CC(Cl)C1=C(O)NC1: 58.8 ± 0.6, 24.1 ± 0.6
- CC(=C=C=O)C(Cl)=C=O → CC1=C(Cl)C(=O)C1=C=O: 3.8 ± 0.6, -13.1 ± 0.7